Computed reactions and their energies (gas phase, no zero-point energy; reactants and products apart)

product, reaction energy (kJ/mol)

Start: CC(O)(F)SS.CN1C=CCO1
CN1OCC[C@@H]1O[C@](C)(F)SS	-69 ± 4
CN1OCC[C@@H]1O[C@@](C)(F)SS	-56 ± 4
CN1C[C@@H](O[C@@](C)(F)SS)CO1	-55 ± 4
CN1C[C@@H](O[C@](C)(F)SS)CO1	-33 ± 4


Start: CC/N=C(\N=O)C(=O)Cl
C/C=N/C(=N\O)C(=O)Cl	-112 ± 9


Start: C[C@@H]1O[C@@H]1C=N
C=CO/C=C\N	-3 ± 2
CC(=O)CC=N	-104 ± 2
C=CC(O)C=N	-39 ± 2
C[C@H](O)[C@H]1C=N1	50 ± 2
CC(O)C=C=N	-21 ± 2


Start: C/N=C\CN.N#CCO
C=NC(CN)C(=N)CO	-66 ± 3
C=NC(CN)/N=C/CO	-30 ± 3


Start: C=NB(CC)CCSC#N
C=C.C=NB(CC)N=C=S	-14 ± 3
C=C.C=NB(CC)SC#N	50 ± 3
C=CB(CC)N=C.N=C=S	75 ± 3
C#[N+][BH-](CC)CCSC#N	107 ± 3
CCB1CC(SC#N)CN1	-104 ± 3


Start: C=C1CNC=C1OC=O
C=C1CNCC1=O.[C-]#[O+]	8 ± 3
N=CC(OC=O)=C1CC1	107 ± 3
CC1=C(OC=O)C=NC1	-40 ± 3